[1,5] hydrogen shift: 9 computed examples (gas phase, electronic energies; closed-shell steps only; machine-learned potential, ±0.6 kcal/mol)

reaction energy in kcal/mol
C[Si](C)(C)/C=C\C=C/C(F)F>>C[Si](C)(C)C/C=C\C=C(F)F  0
CC1=CN=C(C)C1F>>C=C1N=C[C@@H](C)[C@@H]1F  0
CC#C/C(C)=C(\S)Cl>>CC=C=C(C)C(=S)Cl  -4
C/C=C\c1ccc(Cl)cc1>>C=C/C=C1/C=CC(Cl)=CC1  27
CC#C/C(C)=C/C=O>>CC=C=C(C)C=C=O  3
O/C=C\C=C\[SiH3]>>OC/C=C\C=[SiH2]  24
C=C(C)/C(C)=C/N>>CC(C)=C(C)C=N  0
N#C/C(C#CN)=C1/C=NO1>>N#CC(=C=C=N)C1C=NO1  5
C=C(C)/C=C(/C)CCl>>CC(C)=C/C(C)=C/Cl  -2